Easiest reactions found, calculated (gas phase, no zero-point energy; products apart; from a machine-learned potential)

SC1NC=C[SiH2]1
* [S-]C1[NH+]=CC[SiH2]1, activation energy 29.3 ± 0.4 kcal/mol; energy change +21.1 ± 0.5 kcal/mol
* [S-]C1[NH2+]C=C[SiH2]1, activation energy 34.7 ± 0.4 kcal/mol; energy change +29.4 ± 0.4 kcal/mol
* C1=C[SiH2]C=N1.S, activation energy 46.1 ± 0.4 kcal/mol; energy change +23.6 ± 0.4 kcal/mol
* S.c1c[siH]c[nH]1, activation energy 57.2 ± 2.0 kcal/mol; energy change +25.5 ± 0.4 kcal/mol

---

CC(=C=N)C(C)OC=O
* C/C=C(\C)C(=N)OC=O, activation energy 29.8 ± 0.7 kcal/mol; energy change -12.4 ± 0.6 kcal/mol
* C/C=C(\C)C=N.O=C=O, activation energy 45.1 ± 0.6 kcal/mol; energy change -27.0 ± 0.6 kcal/mol
* C[C@@H](C#N)[C@H](C)OC=O, activation energy 65.4 ± 0.6 kcal/mol; energy change -25.5 ± 0.6 kcal/mol

---

C[C@]1(O)O[C@@H]2CC[C@H]1C2
* CC(=O)[C@H]1CC[C@@H](O)C1, activation energy 39.8 ± 0.4 kcal/mol; energy change -1.8 ± 0.4 kcal/mol
* C=C1O[C@@H]2CC[C@H]1C2.O, activation energy 64.3 ± 0.4 kcal/mol; energy change +18.8 ± 0.4 kcal/mol
* C=C(O)[C@H]1CC[C@@H](O)C1, activation energy 64.3 ± 0.4 kcal/mol; energy change +10.5 ± 0.4 kcal/mol
* CC(O)(O)C1CC=CC1, activation energy 68.0 ± 0.4 kcal/mol; energy change +4.7 ± 0.4 kcal/mol
* CC(=O)OC1CCCC1, activation energy 83.1 ± 2.0 kcal/mol; energy change -10.7 ± 0.4 kcal/mol
* C.O=C1O[C@@H]2CC[C@H]1C2, activation energy 86.0 ± 0.4 kcal/mol; energy change -1.0 ± 0.4 kcal/mol

---

NC[C@]1(Br)C=NC[C@H]1O
* Br.NCC1=CN=CC1O, activation energy 45.4 ± 0.6 kcal/mol; energy change +24.1 ± 0.6 kcal/mol
* Br.N/C=C1\C=NCC1O, activation energy 52.8 ± 0.6 kcal/mol; energy change +14.0 ± 0.6 kcal/mol
* C=N.OC1CNC=C1Br, activation energy 58.3 ± 0.6 kcal/mol; energy change +31.8 ± 0.6 kcal/mol
* NCC1(Br)C=CN=C1.O, activation energy 72.6 ± 0.6 kcal/mol; energy change +13.5 ± 0.6 kcal/mol
* C=NCC(Br)(C=O)CN, activation energy 85.1 ± 0.6 kcal/mol; energy change +13.7 ± 0.6 kcal/mol
* NCC(Br)/C=N\CC=O, activation energy 89.8 ± 0.6 kcal/mol; energy change +13.8 ± 0.6 kcal/mol
* C/N=C\C(Br)(C=O)CN, activation energy 92.6 ± 0.6 kcal/mol; energy change +18.6 ± 0.6 kcal/mol
* C=N.O[C@@H]1CN=C[C@@H]1Br, activation energy 105.6 ± 0.6 kcal/mol; energy change +25.9 ± 0.6 kcal/mol